Easiest calculated reactions found for C#CCC(=O)Cl, by partner (gas phase, electronic energies; relative to the pair in contact; products in contact; ±3 kJ/mol)

acetaldehyde enolate: C#C/C=C(/[O-])Cl.CC=O, barrier 25 kJ/mol, ΔE -99 kJ/mol
bromide: C#CCC(=O)Br.[Cl-], barrier 47 kJ/mol, ΔE 26 kJ/mol
methoxymethyl cation: C#CC/C(Cl)=[O+]/C.C=O, barrier 93 kJ/mol, ΔE 18 kJ/mol
cyanide: [C-]#[N+]C(=O)CC#C.[Cl-], barrier 31 kJ/mol, ΔE -28 kJ/mol
methaniminium: [NH3+]CC=C=CC(=O)Cl, barrier 100 kJ/mol, ΔE -89 kJ/mol